Calculated barriers for different R in [R]CC(=O)F with vinyl alcohol (addition) (gas phase, electronic energies; relative to separate molecules; lowest routes found; ±0.7 kcal/mol)

R = propynyl: C=CO.CC#CCC(=O)F → CC#CCC(O)(F)CC=O

| R | barrier relative to R = H (kcal/mol) | reaction energy (kcal/mol) |
|---|---|---|
| cyano | -4.5 | -21.1 |
| trifluoromethoxy | -3.8 | -20.5 |
| propynyl | -2.6 | -18.2 |
| formyl | -2.4 | -18.5 |
| cyanomethyl | -0.8 | -17.7 |
| fluoro | -0.8 | -17.6 |
| methoxy | -0.7 | -16.7 |
| cyclopropyl | -0.2 | -16.1 |
| H | 0.0 | -15.6 |
| isopropyl | +0.5 | -13.5 |
| methyl | +0.9 | -14.8 |
| carboxymethyl | +1.7 | -16.2 |
| propargyl | +2.1 | -16.2 |
| methylsulfinyl | +2.2 | -18.4 |
| hydroxymethyl | +3.0 | -15.3 |
| fluoromethyl | +3.2 | -13.7 |
| methoxymethyl | +4.2 | -13.8 |
| tert-butyl | +5.7 | -11.6 |
(R = H: 20.5 kcal/mol)